Calculated reaction path (gas phase, no zero-point energy; from a machine-learned potential, ±3 kJ/mol)

CC(=O)[C@@H](C)[C@@H](N)CCF → C/C=C(/C)O.N=CCCF

24
reactant, positions in Å
C -0.390 1.819 -1.747
C 0.475 0.692 -1.247
O 1.682 0.715 -1.382
C -0.225 -0.485 -0.588
C -0.118 -1.699 -1.510
C 0.340 -0.786 0.821
N 1.717 -1.259 0.856
C 0.232 0.416 1.759
C -1.171 0.926 1.978
F -1.981 -0.102 2.451
H -0.872 2.311 -0.902
H 0.209 2.538 -2.298
H -1.185 1.423 -2.381
H -1.284 -0.235 -0.478
H 0.925 -1.942 -1.699
H -0.606 -2.561 -1.053
H -0.600 -1.510 -2.469
H -0.285 -1.580 1.234
H 1.782 -2.190 0.468
H 2.295 -0.661 0.278
H 0.842 1.242 1.380
H 0.662 0.125 2.717
H -1.184 1.720 2.723
H -1.633 1.295 1.064

24
transition state, 183 kJ/mol above the reactant
C 0.374 1.853 -1.607
C 0.548 0.359 -1.537
O 1.759 -0.084 -1.638
C -0.521 -0.453 -1.231
C -0.484 -1.944 -1.360
C 0.618 -0.538 1.060
N 1.883 -0.366 0.748
C -0.080 0.345 2.044
C -1.573 0.440 1.833
F -2.119 -0.836 1.835
H 0.953 2.325 -0.809
H 0.778 2.220 -2.550
H -0.668 2.156 -1.524
H -1.498 0.013 -1.173
H 0.544 -2.305 -1.376
H -1.023 -2.436 -0.547
H -0.961 -2.260 -2.290
H 0.191 -1.508 0.862
H 2.063 -0.498 -0.372
H 2.250 0.534 1.038
H 0.346 1.351 2.014
H 0.103 -0.059 3.044
H -2.044 1.002 2.638
H -1.807 0.898 0.875

24
product, 96 kJ/mol relative to the reactant
C 0.004 2.281 -2.097
C 0.196 0.841 -1.761
O 1.522 0.552 -1.620
C -0.805 -0.041 -1.642
C -0.678 -1.513 -1.397
C 0.987 -1.134 1.562
N 1.978 -0.829 0.824
C 0.321 -0.254 2.576
C -1.111 0.045 2.175
F -1.838 -1.141 2.156
H 0.418 2.913 -1.312
H 0.535 2.520 -3.019
H -1.049 2.514 -2.227
H -1.804 0.350 -1.782
H 0.359 -1.843 -1.348
H -1.165 -1.810 -0.467
H -1.158 -2.073 -2.201
H 0.544 -2.116 1.416
H 1.637 -0.297 -1.174
H 2.307 0.115 1.035
H 0.865 0.687 2.667
H 0.313 -0.745 3.551
H -1.588 0.712 2.890
H -1.161 0.474 1.174

Bond lengths, start to saddle to product (Å; atoms in order): C4–C6 1.55, 2.56, 3.83; N7–H19 1.01, 1.14, 2.10; O3–H19 3.45, 1.37, 0.97